Calculated reaction path (gas phase, no zero-point energy; ±0.6 kcal/mol)

CC[C@@](C)(S)[C@H](N)O → CCC(C)(S)C=O.N (loss of ammonia)

21
reactant, positions in Å
C 2.135 -1.238 0.106
C 1.267 0.013 0.165
C -0.232 -0.212 -0.066
C -0.493 -0.912 -1.395
S -0.848 -1.225 1.328
C -0.941 1.157 -0.067
N -0.843 1.939 1.140
O -2.308 0.929 -0.348
H 1.805 -1.985 0.825
H 3.169 -0.983 0.338
H 2.121 -1.692 -0.882
H 1.403 0.497 1.133
H 1.606 0.724 -0.594
H -0.073 -0.322 -2.213
H -1.561 -1.017 -1.565
H -0.041 -1.900 -1.410
H -2.135 -1.158 0.969
H -0.490 1.744 -0.877
H -0.896 1.331 1.951
H 0.021 2.458 1.178
H -2.766 1.700 -0.003

21
transition state, 38.1 kcal/mol above the reactant
C 2.126 -1.249 0.191
C 1.251 -0.003 0.150
C -0.228 -0.254 -0.148
C -0.436 -0.967 -1.479
S -0.942 -1.235 1.221
C -0.989 1.082 -0.240
N -1.006 1.844 1.095
O -2.333 1.008 -0.396
H 1.766 -1.961 0.933
H 3.150 -0.983 0.452
H 2.148 -1.751 -0.774
H 1.338 0.524 1.104
H 1.625 0.678 -0.621
H 0.034 -0.397 -2.284
H -1.501 -1.042 -1.687
H -0.006 -1.966 -1.459
H -2.203 -0.938 0.861
H -0.461 1.716 -0.972
H -0.758 1.247 1.880
H -0.530 2.737 1.121
H -2.145 1.757 0.763

21
product, +8.4 kcal/mol relative to the reactant
C 2.091 -1.121 0.156
C 1.135 0.023 -0.149
C -0.305 -0.408 -0.455
C -0.388 -1.234 -1.746
S -0.976 -1.338 0.962
C -1.141 0.835 -0.715
N -0.736 2.200 1.920
O -2.308 0.963 -0.442
H 1.771 -1.683 1.032
H 3.084 -0.727 0.361
H 2.176 -1.815 -0.678
H 1.109 0.725 0.685
H 1.497 0.578 -1.020
H 0.014 -0.665 -2.588
H -1.422 -1.496 -1.961
H 0.184 -2.153 -1.643
H -2.249 -1.005 0.711
H -0.598 1.628 -1.260
H -0.932 1.249 2.212
H -0.495 2.723 2.751
H -1.610 2.574 1.575

Bond lengths, start to saddle to product (Å; atoms in order): C6–N7 1.44, 1.54, 3.00; O8–H21 0.96, 1.39, 2.67; N7–H21 2.25, 1.19, 1.01